Calculated reaction energies (gas phase, no zero-point energy; relative to separate molecules; ±0.9 kcal/mol)

C=C[CH:3]=[CH2:4].FC(F)[CH:2]1C=[CH:1]CC1 → C=C[C@H:3]([C@H:1]1C=[C:2](C(F)F)CC1)[CH3:4] (addition): broken C2–H5; formed C1–C3, H5–C4; ΔE = -21.8 kcal/mol

C=C[CH:2]=[CH2:3].FC(F)C1C=CC[CH2:1]1 → C=C[C@H:2]([C@H:1]1CC=C[C@@H]1C(F)F)[CH3:3] (addition): broken C1–H4; formed C1–C2, H4–C3; ΔE = -21.7 kcal/mol

* * *

CC1CC[CH:1]=[CH:2]1.N[c:3]1cc[cH:4]cc1 → C[C@H]1CC[C@@H:1]2[C@H:2]1[C@@:3]1(N)C=C[C@@H:4]2C=C1 ([4+2] cycloaddition): formed C1–C4, C2–C3; ΔE = +8.3 kcal/mol

C[CH:2]1C=[CH:1]CC1.Nc1ccc[cH:3][cH:4]1 → C[C:2]1=C[C@H:1]([C@H:4]2C(N)=CC=C[CH2:3]2)CC1 (addition): broken C2–H5; formed C1–C4, H5–C3; ΔE = +5.6 kcal/mol